Lowest calculated barriers found (electronic energies, gas phase; machine-learned potential, ±0.03 eV)

reaction, barrier, reaction energy (eV)
CB1CNCC(C)=C1N>>C[B-]1=C(N)C(C)C=[NH+]C1  2.15  1.54
CB1CNCC(C)=C1N>>CC1CN2C[B-]2(C)C1=[NH2+]  2.90  0.56